[R]CS with formic acid: calculated barriers for 16 substituents R (gas phase, no zero-point energy; reactants and products apart; lowest routes found; ±2 kJ/mol)

R = dimethylamino: CN(C)CS.O=CO → CN(C)CSC=O.O

barrier relative to R = H, reaction energy (kJ/mol)
R = chloro, -13, 16
R = trifluoromethoxy, -10, 20
R = chloromethyl, -9, 12
R = dimethylphosphino, -1, 13
R = H, 0, 7
R = methyl, 1, 7
R = acetyl, 2, 12
R = aminomethyl, 3, 9
R = 4-pyridyl, 4, 8
R = benzyl, 6, 8
R = methoxymethyl, 9, 11
R = 4-(trifluoromethyl)phenyl, 10, 7
R = mercapto, 12, 8
R = allyl, 14, 9
R = oxiranyl, 14, 12
R = dimethylamino, 30, 18
(R = H: 184 kJ/mol)